Loss of hydrogen bromide, calculated (gas phase, no zero-point energy; relative to separate molecules; closed-shell steps only; ±0.6 kcal/mol)

barrier in kcal/mol
C=C(O)CN=O.CC(Br)N(C)C | Br.C=C(O)/C=N/[O-].CC=[N+](C)C | 47.5
C[C@H]1N[C@@H](Br)[C@H](C)[C@@]1(C)F | Br.CC1=CN[C@H](C)[C@]1(C)F | 23.1
CC[C@H](C)C(=O)[C@H](N)Br | Br.CCC(C)C(=O)C=N | 30.4
CCC(Br)C(Cl)Cl | Br.CCC=C(Cl)Cl | 61.7
C#CC(CN)/C(Br)=C\C | Br.C#CC(=C=CC)CN | 65.1
NN([SiH3])C(O)Br | Br.NN([SiH3])C=O | 9.5